Loss of propene, calculated (gas phase, no zero-point energy; closed-shell steps only; ±0.6 kcal/mol)

barrier in kcal/mol
- CCCN=C=[S+]C(C)=O → C=CC.CC(=O)[S+]=C=N: 43.2
- C=CCO[C@@H](C)[C@@H](O)CC → C=CC.CCC(O)C(C)=O: 46.6
- C=CC[C@@](C)(N)[C@@H](C)N → C=CC.CC(=N)C(C)N: 51.1
- CC(C)C/N=N/C=N → C=CC.C=NNC=N: 51.7
- C=CC[C@@](C)(N)[C@@H](C)N → C=C(N)C(C)N.C=CC: 57.3
- C#CC(Br)(CC)CCC → C=C=C(Br)CC.C=CC: 58.1
- CC#CC(C)(Br)CCC → C=CC.CC=C=C(C)Br: 61.4
- CSCCOC(C)C → C=CC.CSCCO: 70.7
- CCC/C(C(C)=O)=C(/C)F → C=CC.CC(O)=C=C(C)F: 73.6
- COC(O)(C#N)C(C)C → C=CC.COC(O)=C=N: 77.9